Calculated relative energies of isomers, kcal/mol (electronic energies, gas phase; best shapes found)

C=C1CCC(=O)[C@@H]1[C@@H](O)F  0.0
C#CCCC(=O)CC(O)F  28.3 ± 0.7
C#CCC/C(O)=C/C(O)F  39.0 ± 0.7
C#CCC[C@@]1(O)C[C@@H](F)O1  43.6 ± 0.7
O[C@@H](F)C[C@]1(O)C=C=CC1  73.4 ± 2.1
O[C@@H](F)C[C@@]1(O)C=C=CC1  74.7 ± 2.1

CC1=CC/1=N\C(F)Cl  0.0
CC1=C(/N=C(\F)Cl)C1  6.4 ± 0.6
C=C1C/C1=N/C(F)Cl  6.5 ± 0.6